Computed reactions, easiest found (gas phase, no zero-point energy; relative to separate molecules)

Reactions of CC1=CC(=O)NC1=O.NN

| product | reaction energy (kcal/mol) | barrier (kcal/mol) | kind |
|---|---|---|---|
| CC1(NN)CC(=O)NC1=O | -23 ± 1 | 35 ± 1 | addition |
| C[C@H]1C(=O)NC(=O)[C@@H]1NN | -21 ± 1 | 39 ± 1 | addition |

---

Reactions of OC1=C(Cl)CCO1

| product | reaction energy (kcal/mol) | barrier (kcal/mol) | kind |
|---|---|---|---|
| O=C(O)C1(Cl)CC1 | -12 ± 1 | 48 ± 2 | [1,3] shift of a group |
| O=C=C(Cl)CCO | 12 ± 1 | 54 ± 1 |  |
| C=C(Cl)C1(O)CO1 | 22 ± 1 | 75 ± 1 | [1,3] shift of a group |